Loss of nitrogen, calculated barrier and reaction energy (gas phase, no zero-point energy; products apart, ions in contact; closed-shell steps only)

barrier, reaction energy in kcal/mol
C#CC(F)(CC)N=N → C=C=C(F)CC.N#N: 11.0 ± 0.6, -53.7 ± 0.6
N=NOC([O-])=C=[S+]N → N#N.N[S+]=C=C([O-])O: 15.1 ± 0.6, -80.2 ± 0.6
C[C@@H]1N=N/C(=N\F)O[C@H]1C → C[C@@H]1O/C(=N/F)[C@@H]1C.N#N: 51.2 ± 2.1, -45.9 ± 0.7
C#CCC(CN)[N+]#N → C#C/C=C\C[NH3+].N#N: 73.6 ± 0.6, -48.6 ± 0.6